Isomers, calculated energies in kcal/mol (gas phase, no zero-point energy; best shapes found; ±0.6 kcal/mol)

| isomer | energy |
|---|---|
| C/C=C1\C=[NH+]C([S-])C1 | 0.0 |
| C/C=C1/C[C@H]2N[C@@H]1S2 | 0.4 |
| C/C=C1/CC=[NH+]C1[S-] | 3.9 |